Calculated reactions, lowest barriers found (electronic energies, gas phase; products apart; closed-shell steps only; machine-learned potential)

**ONC1CCC1**
* N=C1CCC1.O, ΔE -113 ± 2 kJ/mol; barrier 257 ± 2 kJ/mol
* N=CCCCO, ΔE -174 ± 2 kJ/mol; barrier 258 ± 9 kJ/mol
* CCC/C=N/O, ΔE -75 ± 2 kJ/mol; barrier 353 ± 2 kJ/mol


**OB1CC=CCC1**
* C=C/C=C\CBO, ΔE 99 ± 2 kJ/mol; barrier 233 ± 2 kJ/mol
* CC/C=C\CB=O, ΔE 28 ± 2 kJ/mol; barrier 257 ± 2 kJ/mol
* C/C=C\CCB=O, ΔE 27 ± 2 kJ/mol; barrier 262 ± 2 kJ/mol
* C=CCCCB=O, ΔE 31 ± 2 kJ/mol; barrier 335 ± 2 kJ/mol


**[BH3-]N=C=[O+]c1ccccc1**
* B/N=C\Oc1ccccc1, ΔE -159 ± 3 kJ/mol; barrier 73 ± 3 kJ/mol
* B/N=C1\OC2=CC=CCC21, ΔE -6 ± 3 kJ/mol; barrier 263 ± 3 kJ/mol


**C=C(C#CCN)CON**
* NCC#CC1CNOC1, ΔE -49 ± 3 kJ/mol; barrier 255 ± 3 kJ/mol


**C=C(C)N1SCN1C**
* C=C(C)/N=[N+](/C)C[S-], ΔE 20 ± 3 kJ/mol; barrier 122 ± 9 kJ/mol
* C=NCSN=C(C)C, ΔE -161 ± 2 kJ/mol; barrier 123 ± 3 kJ/mol
* C=C(C)N([S-])[N+](=C)C, ΔE 41 ± 2 kJ/mol; barrier 140 ± 9 kJ/mol
* C=C(C)/N=S1/CN1C, ΔE 18 ± 2 kJ/mol; barrier 140 ± 9 kJ/mol
* C=C(C)N=S.C=NC, ΔE 13 ± 2 kJ/mol; barrier 175 ± 9 kJ/mol


**CC#C[C@@]1(C)[C@H]2[C@H](C)N21**
* CC#C/C(C)=N/C=C/C, ΔE -111 ± 3 kJ/mol; barrier 156 ± 3 kJ/mol
* CC=C=C(C)C1N=C1C, ΔE -41 ± 3 kJ/mol; barrier 234 ± 3 kJ/mol
* C=C=C=C(C)N1CC1C, ΔE -5 ± 3 kJ/mol; barrier 287 ± 3 kJ/mol
* CC=C=C(C)N1C=C1C, ΔE 123 ± 3 kJ/mol; barrier 312 ± 9 kJ/mol
* C=C[C@H]1N[C@@]1(C)C#CC, ΔE -47 ± 3 kJ/mol; barrier 320 ± 3 kJ/mol


**CC(=C=C=C=O)C(O)Cl**
* CC(=C=C=C=O)C=O.Cl, ΔE 17 ± 3 kJ/mol; barrier 99 ± 3 kJ/mol
* CC#CC=C=O.O=CCl, ΔE 19 ± 3 kJ/mol; barrier 163 ± 3 kJ/mol
* C/C(C#CC(=O)O)=C\Cl, ΔE -104 ± 3 kJ/mol; barrier 244 ± 3 kJ/mol
* C/C(C#CC=O)=C(/O)Cl, ΔE -33 ± 3 kJ/mol; barrier 250 ± 3 kJ/mol
* CC=C=C=C=O.O=CCl, ΔE 51 ± 3 kJ/mol; barrier 261 ± 3 kJ/mol
* CC1=C(C=C=O)OC1Cl, ΔE -27 ± 3 kJ/mol; barrier 281 ± 3 kJ/mol


**C[C@@H]1C[C@H](C)[C@@H](N)[C@@H](O)C1**
* C[C@H]1C=C[C@H](N)[C@@H](C)C1.O, ΔE 69 ± 3 kJ/mol; barrier 304 ± 3 kJ/mol
* C[C-]1C[C@@H](C)C[C@H](O)[C@@H]1[NH3+], ΔE 325 ± 3 kJ/mol; barrier 329 ± 3 kJ/mol
* CC(C)C[C@H](C)[C@@H](N)C=O, ΔE 70 ± 3 kJ/mol; barrier 381 ± 3 kJ/mol


**ON1[C@@H]2CC[C@@]1(F)N2**
* N=CCC/C(F)=N/O, ΔE -42 ± 2 kJ/mol; barrier 139 ± 9 kJ/mol
* O[N-]C1CCC(F)=[NH+]1, ΔE 163 ± 9 kJ/mol; barrier 166 ± 9 kJ/mol
* N=C(F)CC/C=N/O, ΔE -78 ± 2 kJ/mol; barrier 185 ± 9 kJ/mol
* [O-][NH+]1C2CCC1(F)N2, ΔE 76 ± 2 kJ/mol; barrier 225 ± 2 kJ/mol


**C=C=CC(CC)C(=O)Cl**
* C=C=CC(=C=O)CC.Cl, ΔE 110 ± 3 kJ/mol; barrier 194 ± 3 kJ/mol
* C#CCO/C(Cl)=C\CC, ΔE 135 ± 3 kJ/mol; barrier 235 ± 3 kJ/mol
* C=C1C=C(CC)C(Cl)O1, ΔE -60 ± 3 kJ/mol; barrier 276 ± 3 kJ/mol
* C=C1CC1(CC)C(=O)Cl, ΔE 14 ± 3 kJ/mol; barrier 281 ± 3 kJ/mol
* C=C=C/C(CC)=C(\O)Cl, ΔE 57 ± 3 kJ/mol; barrier 318 ± 3 kJ/mol


**NC/C(=C/O)C1(O)CC1=O**
* C=C(O)/C(O)=C(\C=O)CN, ΔE -143 ± 3 kJ/mol; barrier 40 ± 3 kJ/mol
* C=C(O)C(=O)/C(=C\O)CN, ΔE -158 ± 3 kJ/mol; barrier 59 ± 3 kJ/mol
* CC(=O)/C(O)=C(/C=O)CN, ΔE -187 ± 3 kJ/mol; barrier 120 ± 3 kJ/mol
* NCC1=C(O)CC(=O)C1O, ΔE -202 ± 3 kJ/mol; barrier 145 ± 3 kJ/mol
* CC1(O)C(=O)NC/C1=C/O, ΔE -245 ± 3 kJ/mol; barrier 147 ± 3 kJ/mol


**C/C(N)=C(/S)N(C)C**
* C/C(N)=C(/[S-])[NH+](C)C, ΔE 61 ± 2 kJ/mol; barrier 119 ± 2 kJ/mol